Calculated reactions, lowest barriers found (electronic energies, gas phase; relative to the pair in contact; products in contact; closed-shell steps only; ±1.2 kcal/mol)

product, barrier, reaction energy (kcal/mol)

Reactions of C=[N+]([O-])[O-].COC(=O)OCCc1ccccc1
[CH2-][N+](=O)OCCOC(=O)OC.[c-]1ccccc1	105.0	70.9